Loss of ethane, calculated barrier and reaction energy (electronic energies, gas phase; products apart; closed-shell steps only)

(barrier, reaction energy; kcal/mol)
CC[C@@](C)(O)O[C@@H]1CN1 | CC.CC(=O)OC1CN1 | 86.3 ± 0.6 | 1.4 ± 0.6
CC/C(C)=C/C([SiH3])CC | C=C(/C=C/[SiH3])CC.CC | 76.9 ± 2.1 | 18.6 ± 0.6
CCC1(CCCl)CCCCO1 | CC.ClC/C=C1/CCCCO1 | 113.5 ± 0.8 | 20.4 ± 0.8
CCC1(O)OCCCC1=S | CC.O=C1OCCCC1=S | 87.5 ± 0.7 | 9.5 ± 0.7
CCCNC(CC)CC | CC.CC/C=N\CCC | 102.1 ± 0.6 | 17.2 ± 0.6
C=C(F)O/C=C(/O)CC | C=C(F)OC=C=O.CC | 91.7 ± 0.6 | 28.9 ± 0.6
CCC(=O)NCCF | CC.O=C=NCCF | 87.9 ± 0.6 | 19.2 ± 0.6
CCCNC(CC)CC | C=NC(CC)CC.CC | 109.9 ± 0.6 | 15.6 ± 0.6
CCC(N)(O)CN | CC.NCC(N)=O | 77.5 ± 0.5 | -2.4 ± 0.5
CCC(=N)/C(C)=C\F | C/C(C#N)=C/F.CC | 104.4 ± 0.6 | 8.5 ± 0.6
CCC(C)=C=CO | CC.CC#CC=O | 83.3 ± 0.3 | 15.0 ± 0.3
CCCNC(CC)CC | C/C=C/NCCC.CC | 105.8 ± 0.7 | 17.3 ± 0.6